[1,4] shift of a group: 10 computed examples (electronic energies, gas phase; closed-shell steps only; machine-learned potential, ±0.6 kcal/mol)

barrier, reaction energy in kcal/mol
CC[N+](C)(C)Cc1cccs1>>CCN(C)Cc1ccc[s+]1C  79.5  +34.6
CC[N+](C)(C)CC(F)F>>CC[F+]C(F)CN(C)C  67.2  +62.9
CC[N+](C)(C)CC#N>>CC[N+]#CCN(C)C  66.0  +15.7
CC[N+](C)(C)CC(=O)O>>CCN(C)CC(=O)[OH+]C  83.7  +56.0
CC[N+](C)(C)CCO>>CC[OH+]CCN(C)C  66.6  +38.4
CC[N+](C)(C)Cc1ccco1>>CCN(C)Cc1ccc[o+]1C  81.8  +56.2
CC[N+](C)(C)CC=O>>CC/[O+]=C\CN(C)C  57.9  +34.7
CC[N+](C)(C)CB(O)O>>CCN(C)CB(O)[OH+]C  82.8  +59.8
CC[N+](C)(C)CC(=O)OC>>CCN(C)CC(=O)[O+](C)C  79.2  +51.6
CC[N+](C)(C)CCOC>>CC[O+](C)CCN(C)C  64.6  +34.3